Easiest reactions found, calculated (gas phase, electronic energies; reactants and products apart; closed-shell steps only)

product, reaction energy, barrier (kJ/mol)

Start: C[Si](C)(C)CN=C=O.NO
C[Si](C)(C)C/N=C(/O)NO	-15 ± 3	161 ± 3  (addition)

---

Start: NC#CN(O)C(=O)CN
NC=C=[N+](O)/C([O-])=C/N	90 ± 9	158 ± 3  ([1,5] hydrogen shift)
NCC(=O)N=C=C(N)O	-147 ± 3	187 ± 3  ([1,3] shift of a group)
N[C@H]1C(=O)N(O)[C][C@H]1N	-12 ± 3	254 ± 3

---

Start: CC(O)/C(=C/N)C(F)=C=CO
CC(O)/C(C=N)=C(F)/C=C\O	-93 ± 3	64 ± 3  ([1,5] hydrogen shift)
CC(O)/C(C=N)=C(F)/C=C/O	-77 ± 3	69 ± 3  ([1,5] hydrogen shift)
CC(O)C(=C/N)/C(F)=C/C=O	-109 ± 3	155 ± 3  ([1,3] hydrogen shift)
CC(O)/C(CN)=C(\F)C#CO	67 ± 3	231 ± 3  ([1,5] hydrogen shift)
CC1OC(CO)=C(F)/C1=C\N	-84 ± 3	288 ± 3

---

Start: C=C(C=N)[C@H]1C[C@H](O)CS1
C/C(=C\[NH-])[C@H]1C[C@H](O)C=[S+]1	177 ± 9	198 ± 3  ([1,5] hydrogen shift)
C/C(=C/[NH-])[C@H]1C[C@H](O)C=[S+]1	167 ± 3	260 ± 9  ([1,5] hydrogen shift)
C=C(C=N)C1C=CCS1.O	56 ± 3	296 ± 3  (loss of water)
C=C(C=N)C1CC=CS1.O	54 ± 3	296 ± 3  (loss of water)
C=C(C=N)C(CC=O)SC	53 ± 3	370 ± 3
C=C(C=N)C(C)SCC=O	47 ± 3	383 ± 3

---

Start: COCN=C=O.CP(C)C
COC/N=C(/O)CP(C)C	-20 ± 3	337 ± 3  (addition)
C.COC(N=C=O)P(C)C	-8 ± 3	421 ± 3

---

Start: C=CCN=C=O.O=[O+][O-]
O=C=NCC1COOO1	-236 ± 8	27 ± 7  ([3+2] cycloaddition)

---

Start: CC1(S)CC1
CCC(C)=S	-48 ± 1	241 ± 1
C=CC(C)S	-22 ± 1	271 ± 2
C=C1CC1.S	140 ± 1	345 ± 2  (loss of hydrogen sulfide)
CC1=CC1.S	188 ± 1	353 ± 9  (loss of hydrogen sulfide)

---

Start: CC(CN)(CBr)N=O
C/C(CBr)=N/O.C=N	31 ± 2	122 ± 2
CC(Br)(CCN)N=O	6 ± 2	289 ± 2
C=N.CC(CBr)N=O	104 ± 2	418 ± 2